Calculated barriers (electronic energies, gas phase; relative to separate molecules; closed-shell steps only; from a machine-learned potential)

# CC/C=C\C(C)(C)CN
* C=N.CCCC=C(C)C, Ea = 51.1 ± 0.6 kcal/mol

# COC#C/C(C)=C(\C)C[SiH3]
* C=C(C[SiH3])C(C)=C=COC, Ea = 44.3 ± 0.7 kcal/mol

# C[C@@H]1COC(C)(C)[C@@H]1S
* CCCOC(C)(C)C=S, Ea = 77.2 ± 0.6 kcal/mol
* C=C(C)C(S)C(C)(C)O, Ea = 83.2 ± 0.7 kcal/mol
* C[C@@H]1C[C@H](S)[C@H](C)CO1, Ea = 121.6 ± 0.7 kcal/mol

# CC1(C)CS[SiH2]C1=O
* CC1(C)CS[SiH2]1.[C-]#[O+], Ea = 48.1 ± 0.6 kcal/mol
* CC1(C)CS[SiH]=C1O, Ea = 67.0 ± 0.6 kcal/mol
* CC(C)=CS[SiH2]C=O, Ea = 72.8 ± 0.6 kcal/mol
* CC(C)CS[SiH]=C=O, Ea = 80.6 ± 0.6 kcal/mol
* C[C@@]12CS[Si@@H](C1)C2=O.[H][H], Ea = 84.1 ± 0.6 kcal/mol

# C#CNSCS.CCC(=O)C#[PH2]
* C=C=NSCS.CCC(O)=C=P, Ea = -2.1 ± 0.8 kcal/mol
* C=C=NSCS.CCC(=O)C#[PH2], Ea = 34.4 ± 0.9 kcal/mol

# C/C=C(\C)OC(=N)NC
* CCC(C)=O.CNC#N, Ea = 39.3 ± 0.7 kcal/mol
* C/C=C(\C)O.CN=C=N, Ea = 57.5 ± 0.6 kcal/mol

# O=C=C=C=O.O=c1[nH]cno1
* O=C=CC(=O)Oc1ncno1, Ea = 20.6 ± 0.8 kcal/mol
* O=C=C=C(O)Oc1ncno1, Ea = 29.8 ± 0.8 kcal/mol
* O=C(C#CO)Oc1ncno1, Ea = 39.2 ± 0.8 kcal/mol
* O=C=C=C(O)n1cnoc1=O, Ea = 58.5 ± 0.8 kcal/mol
* O=C=C=C(O)n1cnc(=O)o1, Ea = 63.9 ± 0.8 kcal/mol

# CCC/C=N\C(C)(F)CC
* CC/C=C\N=C(\C)CC.F, Ea = 50.3 ± 0.7 kcal/mol
* CC/C=C/N=C(/C)CC.F, Ea = 50.5 ± 0.7 kcal/mol
* C=C.CCCC/N=C(/C)F, Ea = 58.7 ± 0.7 kcal/mol
* CC.CC/C=C/N=C(/C)F, Ea = 79.3 ± 0.7 kcal/mol

# C=NOC(C)(N)Cl
* C=NOC(C)=N.Cl, Ea = 16.6 ± 0.5 kcal/mol
* CC(=N)Cl.CN=O, Ea = 54.5 ± 0.6 kcal/mol
* C#N.CC(N)(O)Cl, Ea = 59.2 ± 0.5 kcal/mol
* C=C(N)Cl.CN=O, Ea = 63.6 ± 0.5 kcal/mol

# O=CC(F)CN1CN1
* F.O=C/C=C/N1CN1, Ea = 69.5 ± 0.6 kcal/mol
* O/C=C(/F)CN1CN1, Ea = 78.7 ± 0.6 kcal/mol
* O[C@@H]1[C@@H](F)CN2CN12, Ea = 79.1 ± 0.6 kcal/mol
* F.O=C=CCN1CN1, Ea = 88.2 ± 0.6 kcal/mol

# CC#COC1(F)C=C1C
* CC(=C=O)C1C(C)=C1F, Ea = 26.6 ± 0.7 kcal/mol
* C=C1C=C1OC#CC.F, Ea = 56.5 ± 0.6 kcal/mol

# NC(=O)/C(CO)=C(/O)CC[SiH3]
* C=C(C(N)=O)C(=O)CC[SiH3].O, Ea = 28.6 ± 0.8 kcal/mol
* N=C(O)/C(CO)=C(/O)CC[SiH3], Ea = 44.8 ± 0.8 kcal/mol
* N=C=O.OC/C=C(\O)CC[SiH3], Ea = 62.9 ± 0.8 kcal/mol
* C=C(O)/C(CO)=C(/N)OC[SiH3], Ea = 82.1 ± 2.1 kcal/mol